CC(Br)C(=O)O with 9 partners: lowest calculated barriers found (gas phase, no zero-point energy; reactants and products apart; closed-shell steps only; ±0.6 kcal/mol)

acetic acid: CC(Br)C(=O)OC(C)(O)O, barrier 12.1 kcal/mol, ΔE +1.4 kcal/mol
formic acid: CC(Br)C(=O)OC(O)O, barrier 13.3 kcal/mol, ΔE +0.2 kcal/mol
dimethylborane: CB(C)O.CC(Br)C=O, barrier 14.1 kcal/mol, ΔE -29.7 kcal/mol
phosphaethene: CPOC(=O)C(C)Br, barrier 14.2 kcal/mol, ΔE -33.9 kcal/mol
hydroxyborane: C[C@H](Br)[C@@H](O)OBO, barrier 19.2 kcal/mol, ΔE -38.1 kcal/mol
hydrogen cyanide: CC(Br)C(=O)OC=N, barrier 22.8 kcal/mol, ΔE -3.9 kcal/mol
furan: C[C@H](Br)C(=O)O[C@H]1C=COC1, barrier 33.7 kcal/mol, ΔE +1.1 kcal/mol
methanethiol: CSC(O)(O)C(C)Br, barrier 40.0 kcal/mol, ΔE +1.1 kcal/mol
nitric acid: CC(Br)C(O)(O)O[N+](=O)[O-], barrier 47.2 kcal/mol, ΔE +1.6 kcal/mol